Loss of hydrogen bromide: 12 computed examples (gas phase, no zero-point energy; products apart; closed-shell steps only; ±2 kJ/mol)

(reaction energy; kJ/mol)
C=C=C(Br)C1=CC1 → Br.C=C=C=C1C=C1: 131
C#C/C(S)=C(\C)C(F)(F)Br → Br.C#CC(=S)C(C)=C(F)F: 75
C=C(CBr)OC(C)C → Br.C=C1CCC(C)O1: 7
COC(C)(Br)C1=CC1 → Br.C=C(OC)C1=CC1: 85
C[C@H](N)[C@@H](O)C(=S)Br → Br.CC(N)C(O)=C=S: 116
COC(C)/C(Br)=C/C(C)(C)O → Br.COC(C)=C=CC(C)(C)O: 114
C=C[Si@H](F)C[C@@H](Br)COC → Br.C=C[SiH](F)C/C=C/OC: 76
CC[C@H]1C[C@H]1Br → Br.CCC1C=C1: 191
O[C@H]1[C@H]2CCN(C2)[C@H]1Br → Br.O=C1CN2CCC1C2: 20
C[C@H](N)[C@@H](O)C(=S)Br → Br.C[C@H](N)[C@H]1OC1=S: 122
ClC1=CNOC(Br)C1 → Br.ClC1=CNOC=C1: 88
COC(C)(Br)C1=CC1 → Br.COC(C)=C1C=C1: 124